Isomers, calculated energies in kcal/mol (gas phase, electronic energies; best shapes found; ±0.6 kcal/mol)

N=C1CCOCC1F < NC1=CCOCC1F < N#CCCOCCF < CCOCC(F)C#N < C=C(F)C(=N)CCO < C=CC(=N)C(F)CO
0.0, 2.9, 5.4, 8.8, 9.6, 10.3

---

CCN(C=O)CC(C)=N < CCN(C=O)/C=C(\C)N < CCN1CC(C)=NC1O < C=C(C)NO/C=N\CC
0.0, 3.1, 5.4, 60.8